[1,2] hydrogen shift, calculated barrier and reaction energy (electronic energies, gas phase; closed-shell steps only; machine-learned potential, ±0.6 kcal/mol)

(barrier, reaction energy; kcal/mol)
- C=CC1=CN(C)SC1 → C=CC1[C]N(C)SC1: 61, +28
- CO[C@@]1(C)COC[C@@H](C)C1 → CO[C@@]1(C)C[OH+][CH-][C@@H](C)C1: 98, +84
- C[N+]1=NC(C(=S)Cl)=C[BH2-]1 → CN1BCC(C(=S)Cl)=N1: 4, -28
- N=C1ON=CC1N → N=C1ON[C]C1N: 78, +37
- CCCC[C@@H]1OC=NO[C@H]1C → CCCC[C@@H]1O[C]NO[C@H]1C: 71, +32
- CC1(F)CNC=NO1 → CC1(F)CN[C]NO1: 62, +24